Lowest calculated barriers found (gas phase, no zero-point energy; products apart; closed-shell steps only; machine-learned potential)

From CCC(C)C(F)(Cl)Cl
→ CC/C(C)=C(\F)Cl.Cl: activation energy 58.0 ± 0.6 kcal/mol, ΔE = 17.4 ± 0.6 kcal/mol  (loss of hydrogen chloride)
→ CC/C(C)=C(/F)Cl.Cl: activation energy 59.0 ± 0.6 kcal/mol, ΔE = 17.3 ± 0.6 kcal/mol  (loss of hydrogen chloride)
→ CCC(C)=C(Cl)Cl.F: activation energy 69.1 ± 0.6 kcal/mol, ΔE = 13.2 ± 0.6 kcal/mol  (loss of hydrogen fluoride)
→ CC[C@@](F)(Cl)[C@@H](C)Cl: activation energy 78.4 ± 0.6 kcal/mol, ΔE = -3.6 ± 0.6 kcal/mol
→ CC[C@@H](Cl)[C@@](C)(F)Cl: activation energy 80.5 ± 0.6 kcal/mol, ΔE = -5.5 ± 0.6 kcal/mol
→ C[C@@H]1[C@@H](C)C1(Cl)Cl.F: activation energy 90.5 ± 0.6 kcal/mol, ΔE = 21.6 ± 0.6 kcal/mol  (loss of hydrogen fluoride)


From COC1C=C(N)/C(=C/N)C1=O
→ COC1C=C(N)C(C=N)=C1O: activation energy 14.0 ± 0.8 kcal/mol, ΔE = 11.2 ± 0.8 kcal/mol  ([1,5] hydrogen shift)
→ CO[C@@H]1C=C([NH-])[C@H](C=[NH2+])C1=O: activation energy 82.6 ± 0.8 kcal/mol, ΔE = 55.7 ± 0.9 kcal/mol  ([1,3] hydrogen shift)


From C=C([SiH2]C)C1(CC)CO1
→ C=C=C(CC)CO[SiH2]C: activation energy 37.3 ± 0.6 kcal/mol, ΔE = -19.7 ± 0.6 kcal/mol
→ CCC1=C([SiH2]C)COC1: activation energy 49.0 ± 2.1 kcal/mol, ΔE = -18.8 ± 0.6 kcal/mol  ([1,3] shift of a group)
→ C=C([SiH2]C)C(C=O)CC: activation energy 50.9 ± 2.1 kcal/mol, ΔE = -16.9 ± 0.6 kcal/mol
→ C=C([SiH2]C)/C(=C/C)CO: activation energy 59.6 ± 0.6 kcal/mol, ΔE = -8.1 ± 0.6 kcal/mol
→ CC/C(C=O)=C(/C)[SiH2]C: activation energy 65.7 ± 2.1 kcal/mol, ΔE = -20.2 ± 0.6 kcal/mol
→ C=C1[Si@@H](C)[C@]1(CC)CO: activation energy 70.1 ± 0.7 kcal/mol, ΔE = 9.5 ± 0.6 kcal/mol